Loss of formic acid: 6 computed examples (gas phase, electronic energies; relative to separate molecules; closed-shell steps only)

(barrier; kcal/mol)
C=C(O)N(C#CF)C(O)O | C=C(O)N=C=CF.O=CO | 24.2 ± 0.8
C#C[C@@H]1O[C@@H]1O.CN1OC1(F)S | C#C/C=N\C.O=C(F)S.O=CO | 31.7 ± 0.8
C=C(O)N(C#CF)C(O)O | C=C(O)NC#CF.O=CO | 39.2 ± 0.7
CC(/C=C/S)OCO | C/C=C/CS.O=CO | 43.1 ± 0.6
C=C1CCCC1OC=O | C=C1C=CCC1.O=CO | 59.9 ± 0.4
O=COC1=CCSC1 | C1=CCSC=1.O=CO | 83.4 ± 0.6